Calculated reactions, lowest barriers found (gas phase, no zero-point energy; reactants and products apart; machine-learned potential)

C/C=C/C=O.C=C=CCCl

| product | barrier (eV) | reaction energy (eV) | kind |
|---|---|---|---|
| CC1C=CO/C(=C/CCl)C1 | 1.18 ± 0.03 | -1.76 ± 0.03 | [4+2] cycloaddition |
| C=C(/C=C/Cl)C(C)CC=O | 1.31 ± 0.03 | -1.51 ± 0.03 | addition |
| CC1C=COC/C1=C\CCl | 1.37 ± 0.03 | -1.55 ± 0.03 | [4+2] cycloaddition |
| C=C1OC=C[C@@H](C)[C@@H]1CCl | 1.38 ± 0.03 | -1.81 ± 0.03 | [4+2] cycloaddition |
| C/C=C/C(O)CC#CCCl | 1.51 ± 0.03 | -0.48 ± 0.03 | addition |
| C=C[C@@H](C=O)[C@H](C=C)CCl | 1.52 ± 0.03 | -1.22 ± 0.03 | addition |

* * *

C=C1CC/C1=C(\C)O

| product | barrier (eV) | reaction energy (eV) | kind |
|---|---|---|---|
| CC(=O)C1=C(C)CC1 | 1.12 ± 0.01 | -0.46 ± 0.01 | [1,5] hydrogen shift |
| CC1(O)CC2=C1CC2 | 3.18 ± 0.02 | 1.86 ± 0.01 | ring closure (ring of 4) |
| C=C=C1CCC1=C.O | 3.68 ± 0.02 | 1.39 ± 0.01 | loss of water |
| C.C=C1CCC1=C=O | 3.98 ± 0.02 | 0.83 ± 0.02 | loss of methane |

* * *

CC12CC(=O)C(F)=C=C1C2

| product | barrier (eV) | reaction energy (eV) | kind |
|---|---|---|---|
| C=C1C2=C(F)C(=O)CC12C | 0.88 ± 0.03 | -0.35 ± 0.03 | [1,3] shift of a group |
| C=C(C)CC#CC(F)=C=O | 1.22 ± 0.03 | -0.39 ± 0.03 |  |
| C=C1CC#CC(F)C(=O)C1 | 1.44 ± 0.03 | -0.93 ± 0.03 |  |